Lowest calculated barriers found (electronic energies, gas phase; reactants and products apart; machine-learned potential, ±0.03 eV)

Reactant: C=C(N)F.C=C(N)SN
Product: CC(N)(F)CC(=N)SN
Barrier: 1.13 eV
Reaction energy: -1.64 eV

Reactant: C=C(N)F.C=C(N)SN
Product: N=C(CCC(N)F)SN
Barrier: 1.57 eV
Reaction energy: -1.38 eV

Reactant: C[BH-](C(N)C=N)[N+]1=CCC1OF
Product: C=C/[N+](=C\OF)[BH-](C)C(N)C=N
Barrier: 2.09 eV
Reaction energy: +0.18 eV

Reactant: CC#CC(=O)NCCS
Product: CC#CC(=O)SCCN
Barrier: 1.87 eV
Reaction energy: +0.36 eV

Reactant: CC#CC(=O)NCCS
Product: C=C=C=C=O.NCCS
Barrier: 3.02 eV
Reaction energy: +2.07 eV

Reactant: CC#CC(=O)NCCS
Product: C#CC.O=C=NCCS
Barrier: 3.25 eV
Reaction energy: +0.83 eV

Reactant: CC#CC(=O)NCCS
Product: C=S.CC#CC(=O)NC
Barrier: 3.56 eV
Reaction energy: +1.26 eV

Reactant: C#C/C(C)=C\Cl.C=NC1C=N1
Product: C=N[C@@H]1[C@H]2C=C=C(C)[C@H](Cl)N21
Barrier: 1.02 eV
Reaction energy: -1.16 eV

Reactant: C#C/C(C)=C\Cl.C=NC1C=N1
Product: C#C[C@@](C)(CCl)[C@H]1N=C1N=C
Barrier: 1.65 eV
Reaction energy: -1.11 eV

Reactant: CN1C=C1CO.NC1(F)CC1
Product: C[NH+]1[C-](CO)C1C1CC1(N)F
Barrier: 2.14 eV
Reaction energy: -0.91 eV

Reactant: CN1C=C1CO.NC1(F)CC1
Product: C[N+]12[CH-]C1(CO)CCC2(N)F
Barrier: 2.43 eV
Reaction energy: -1.95 eV

Reactant: C=CC(C)(C)C(N)C(C)C
Product: CC(C)C=N.CC=C(C)C
Barrier: 2.19 eV
Reaction energy: +0.51 eV

Reactant: C=CC(C)(C)C(N)C(C)C
Product: C=CC(C)(C)C=C(C)C.N
Barrier: 3.20 eV
Reaction energy: +0.53 eV

Reactant: C=CC(C)(C)C(N)C(C)C
Product: CC(C)[C@@H]1N[C@@H](C)C1(C)C
Barrier: 3.98 eV
Reaction energy: -0.06 eV

Reactant: C=CC(C)(C)C(N)C(C)C
Product: C=CC(C)C.CC(C)C=N
Barrier: 4.27 eV
Reaction energy: +0.65 eV